Calculated start, saddle point and product (electronic energies, gas phase; machine-learned potential, ±3 kJ/mol)

C/C=C/[C@@]1(P(C)C)N[C@H]1O → CC/C=C(/NC=O)P(C)C

Reactant (Å):
C 2.2 -1.1 -2.4
C 1.4 -0.4 -1.4
C 1.0 -0.9 -0.2
C 0.1 -0.2 0.8
P -1.6 -0.8 0.7
C -2.1 0.0 -0.9
C -2.4 0.3 1.9
N 0.6 -0.0 2.2
C 0.5 1.1 1.3
O 1.7 1.8 0.9
H 2.6 -2.0 -1.9
H 3.1 -0.5 -2.7
H 1.7 -1.3 -3.3
H 0.9 0.6 -1.7
H 1.4 -1.8 0.2
H -1.6 -0.5 -1.7
H -1.8 1.1 -0.9
H -3.2 -0.1 -1.0
H -3.5 0.1 1.9
H -2.0 0.2 2.9
H -2.4 1.4 1.6
H 1.6 -0.3 2.3
H -0.2 1.9 1.6
H 2.2 1.1 0.3

Transition state (Å), 185 kJ/mol above it:
C 2.3 -0.6 -2.2
C 1.3 -0.2 -1.2
C 1.0 -1.0 -0.1
C 0.0 -0.6 0.9
P -1.8 -0.8 0.7
C -2.1 -0.1 -1.0
C -2.4 0.6 1.7
N 0.5 -0.4 2.2
C 0.7 0.8 1.5
O 1.8 1.2 1.0
H 3.1 -1.1 -1.7
H 2.8 0.3 -2.7
H 1.9 -1.2 -3.0
H 0.5 0.5 -1.6
H 1.8 -1.6 0.3
H -1.6 -0.8 -1.7
H -1.7 0.9 -1.1
H -3.2 -0.2 -1.1
H -3.5 0.5 1.7
H -2.1 0.5 2.7
H -2.2 1.6 1.3
H 1.4 -0.9 2.3
H -0.1 1.6 1.8
H 1.8 0.6 -0.3

Product (Å), at -119 kJ/mol:
C 1.6 -0.7 -2.5
C 1.0 0.4 -1.6
C 1.2 0.1 -0.2
C 0.4 -0.3 0.8
P -1.4 -0.8 0.8
C -2.0 -0.8 -1.0
C -2.2 0.7 1.5
N 0.8 -0.3 2.1
C 1.5 0.6 2.8
O 1.9 0.6 3.9
H 2.6 -0.8 -2.3
H 1.5 -0.4 -3.6
H 1.1 -1.6 -2.3
H -0.1 0.6 -1.8
H 2.3 0.2 0.2
H -1.4 -1.4 -1.6
H -2.0 0.2 -1.4
H -3.0 -1.2 -1.0
H -3.3 0.5 1.5
H -1.8 0.8 2.5
H -2.0 1.5 0.8
H 0.6 -1.1 2.7
H 1.7 1.5 2.1
H 1.5 1.4 -1.9

Changing bonds at start, saddle and product (Å; atoms numbered as listed): C4–C9 1.49, 1.72, 2.47; O10–H24 0.96, 1.43, 5.84; C2–H24 2.39, 1.28, 1.09


N#CC[N+](=O)[O-] → N#C/C=[N+](\[O-])O ([1,3] hydrogen shift)

Reactant (Å):
C 0.1 -0.2 -0.5
C -0.8 -1.1 0.1
N -1.5 -1.9 0.6
N 0.5 0.9 0.4
O -0.2 1.3 1.3
O 1.6 1.4 0.1
H 1.0 -0.7 -0.9
H -0.5 0.3 -1.4

Transition state (Å), 244 kJ/mol above it:
C -0.1 -0.3 -0.5
C -0.9 -1.2 0.1
N -1.6 -2.0 0.6
N 0.4 0.8 0.4
O -0.1 1.3 1.3
O 1.6 1.1 -0.1
H 1.4 0.1 -0.7
H -0.4 0.2 -1.4

Product (Å), at 62 kJ/mol:
C -0.3 -0.3 -0.4
C -1.3 -1.1 0.2
N -2.1 -1.7 0.6
N 0.4 0.6 0.4
O 0.2 0.9 1.5
O 1.4 1.3 -0.3
H 1.9 0.7 -0.8
H -0.0 -0.3 -1.4

Bond lengths, start to saddle to product (Å; atoms in order): C1–H7 1.08, 1.48, 2.39; O6–H7 2.41, 1.22, 0.97


C[S+]1O[BH-]1C[N+](=O)[O-] → CS(=O)OBCN=O

Reactant (Å):
B 0.2 -0.0 -0.6
C 1.5 -0.9 -0.4
S -0.9 0.6 0.9
C -1.9 1.9 0.3
O -1.1 -0.6 -0.3
N 1.2 -2.0 0.6
O 1.1 -1.6 1.8
O 1.1 -3.1 0.2
H 0.2 0.9 -1.5
H 1.8 -1.4 -1.3
H 2.3 -0.3 -0.0
H -1.8 2.8 1.0
H -1.5 2.2 -0.7
H -2.9 1.6 0.3

Transition state (Å), 311 kJ/mol above it:
B 0.6 0.3 -1.0
C 1.7 -0.7 -0.6
S -0.8 0.2 0.6
C -2.4 1.1 0.4
O -0.8 -0.3 -1.0
N 1.5 -1.4 0.8
O 2.3 -1.1 1.7
O -0.1 -1.3 1.2
H 0.7 1.3 -1.4
H 1.7 -1.6 -1.2
H 2.7 -0.3 -0.5
H -2.6 1.5 1.4
H -2.2 1.9 -0.3
H -3.1 0.4 0.1

Product (Å), at -50 kJ/mol:
B 0.7 0.3 -1.2
C 1.8 -0.7 -0.6
S -0.9 0.1 1.0
C -2.5 0.7 0.8
O -0.4 0.8 -0.5
N 2.1 -0.4 0.8
O 3.2 -0.2 1.0
O -0.9 -1.3 0.8
H 0.8 0.8 -2.3
H 1.2 -1.7 -0.6
H 2.7 -0.8 -1.2
H -3.1 0.4 1.7
H -2.5 1.8 0.7
H -2.9 0.2 -0.1

Bond lengths, start to saddle to product (Å; atoms in order): B1–S3 2.01, 2.08, 2.68; N6–O8 1.22, 1.63, 3.14; S3–O8 4.24, 1.69, 1.46